Isomers by computed energy, kcal/mol (electronic energies, gas phase; best shapes found; machine-learned potential)

CCS/C(=C\N)CC < CCSC(C=N)CC ≈ CCC(S)(C=N)CC < CCC1(CN)CCS1
0.0, 2.4 ± 0.6, 2.4 ± 0.6, 4.3 ± 0.6

CCC1=CCSCC(S)N1 < CCC#CCSCC(N)S < CCC#CCSCC([NH3+])[S-]
0.0, 29.6 ± 0.7, 46.8 ± 0.7

CC(=S)N(C)CCN < CN1CCNC1(C)S < C/N=C(\C)SCCN
0.0, 4.8 ± 0.6, 5.8 ± 0.6

C=C/C=C(/C)C=O < CC1=COCC=C1 < CC1=CC(C=O)C1 < CC1=C[C@H]2CO[C@@H]12
0.0, 0.4 ± 0.3, 11.0 ± 0.3, 34.1 ± 0.3

CC#CC(=O)N=C=C1CC1 < C=C=C=C(O)N=C=C1CC1 < CC#C/C(O)=N/C1=C2CC21
0.0, 21.3 ± 0.7, 26.6 ± 0.7

CSSC1=NC(C)OC1 < CSSC1=NCCOC1 < C/C=N\C(=C/O)SSC < C=C/N=C(\CO)SSC < C=C(/N=C\CO)SSC
0.0, 7.5 ± 0.6, 11.4 ± 0.6, 19.0 ± 0.6, 23.0 ± 0.6